Calculated reaction energies (electronic energies, gas phase; products apart; closed-shell steps only)

reaction, reaction energy (kcal/mol)
O=C(F)/C(Cl)=C\S >> O/C(F)=C(/Cl)C=S  9.8 ± 0.5
O=C(F)/C(Cl)=C\S >> O=C=C(Cl)C(F)S  27.6 ± 0.5
O=C(F)/C(Cl)=C\S >> Cl.O=C(F)C#CS  33.7 ± 0.5
O=C(F)/C(Cl)=C\S >> O=C(F)/C(S)=C\Cl  4.3 ± 0.5
O=C(F)[C@@H]1CCC[C@H]1O >> O=CCCC/C=C(/O)F  31.4 ± 0.6
O=C(F)[C@@H]1CCC[C@H]1O >> O.O=C(F)C1=CCCC1  9.5 ± 0.6
O=C(F)[C@@H]1CCC[C@H]1O >> F.O=C=C1CCCC1O  31.7 ± 0.6
O=C(F)[C@@H]1CCC[C@H]1O >> O.O=C(F)C1C=CCC1  12.4 ± 0.6
O=C(F)[C@@H]1CCC[C@H]1O >> C=CCC(O)/C=C(\O)F  35.6 ± 0.6
O=C(F)[C@@H]1CCC[C@H]1O >> O[C@@]1(F)O[C@@H]2CCC[C@H]21  46.0 ± 0.6
O=C(F)[C@@H]1CCC[C@H]1O >> O/C(F)=C1\CCCC1O  22.9 ± 0.6
O=C(F)[C@@H]1CCC[C@H]1O >> O=CCCCCC(=O)F  6.0 ± 0.6
O=C(F)[C@@H]1CCC[C@H]1O >> CCCC(C=O)C(=O)F  9.2 ± 0.6
CCN(S)CNCN >> CC[NH+]([S-])CNCN  3.6 ± 0.6
CCN(S)CNCN >> C=NCN(S)CC.N  11.7 ± 0.6
CCN(S)CNCN >> C=N.CCN(S)CN  18.5 ± 0.6
CCN(S)CNCN >> CC/N=C/NCN.S  -8.5 ± 0.6
C=C(C)C(C)PF >> C/C=C(/C)CPF  -1.2 ± 0.5
C=C(C)C(C)PF >> CC1P(F)C1(C)C  -5.2 ± 0.5
C=C(C)C(C)PF >> C=C(C)C(C)=P.F  30.5 ± 0.5
C[Si@@](Cl)(CCS)[C@H](O)F >> C[Si@](F)(CCS)[C@@H](O)Cl  -13.2 ± 0.6
C[Si@@](Cl)(CCS)[C@H](O)F >> C[Si](Cl)(C=O)CCS.F  9.9 ± 0.6
C[Si@@](Cl)(CCS)[C@H](O)F >> C=C[Si@@](C)(Cl)[C@H](O)F.S  20.7 ± 0.6
C[Si@@](Cl)(CCS)[C@H](O)F >> C[Si](Cl)(CCS)C(=O)F.[H][H]  12.7 ± 0.6
C=C=C=C(N)N=C=C >> C=C(C#CN)CC#N  -32.1 ± 0.6
C=C=C=C(N)N=C=C >> C=C1CC#CC(N)=N1  -5.4 ± 0.6
C=C=C=C(N)N=C=C >> C=C=C=C=N.CC#N  -3.1 ± 0.6
C=C=C=C(N)N=C=C >> C=C=CC(=N)N=C=C  -13.7 ± 0.6
C=C=C=C(N)N=C=C >> C=C=C=C([NH-])[NH+]=C=C  46.4 ± 0.6
C=CN(C)[C@@H]1C[C@@H]1N >> C=CN(C)C(C)C=N  -12.3 ± 0.6
C=CN(C)[C@@H]1C[C@@H]1N >> CN1CCN[C@H]2C[C@H]21  -5.7 ± 0.6
C=CN(C)[C@@H]1C[C@@H]1N >> C[NH+]1[CH-]CNC2CC21  55.8 ± 0.6
C=C=C=CC=C >> C=C=C1C=CC1  3.8 ± 0.2
C=C=C=CC=C >> C1#CCCC=C1  16.5 ± 0.2
C=C=C=CC=C >> C#CC1=CC1C  25.5 ± 0.2
C=C=C=CC=C >> C=C=CC#CC  4.1 ± 0.2